Calculated relative energies of isomers, kcal/mol (gas phase, no zero-point energy; best shapes found; from a machine-learned potential, ±0.4 kcal/mol)

| isomer | energy |
|---|---|
| CC(F)N/C=N/F | 0.0 |
| C/C=N/CN(F)F | 52.9 |
| C[C@@H]1N[C@@H]1N(F)F | 64.0 |

| isomer | energy |
|---|---|
| O=C(O)CC(=O)CC(=O)O | 0.0 |
| O=C(O)/C=C(/O)CC(=O)O | 5.3 |
| O=C(O)CC(=O)C=C(O)O | 8.7 |
| O=C1CC(=O)OC(O)(O)C1 | 10.8 |
| O=C1C=C(O)OC(O)(O)C1 | 21.2 |